Calculated reactions (gas phase, electronic energies; products apart; from a machine-learned potential, ±0.6 kcal/mol)

reactant: CC([O:3][NH:2][CH2:1]C=O)=[O:4]
product: CC(=[O:3])[OH:4].O=C[CH:1]=[NH:2]
bonds: broken C1-H5, N2-O3; formed O4-H5
barrier: 37.0 kcal/mol
reaction energy: -23.3 kcal/mol

reactant: C[C:2](ON[CH2:1]C=[O:4])=[O:3]
product: C[C:2]1([OH:3])ON[CH:1]=C[O:4]1
bonds: broken C1-H5; formed C2-O4, O3-H5
barrier: 47.9 kcal/mol
reaction energy: 11.1 kcal/mol

reactant: CC([O:3][NH:2][CH2:1][CH:5]=O)=[O:4]
product: CC(=[O:3])[O:4][CH:5]=O.[CH2:1]=[NH:2]
bonds: broken C1-C5, N2-O3; formed O4-C5
barrier: 49.7 kcal/mol
reaction energy: -17.0 kcal/mol

reactant: CC([O:3][NH:2][CH2:1][CH:5]=O)=[O:4]
product: CC(=[O:3])[O:4][CH2:1][NH:2][CH:5]=O
bonds: broken C1-C5, N2-O3; formed C1-O4, N2-C5
barrier: 50.7 kcal/mol
reaction energy: -52.1 kcal/mol